Isomers, calculated energies in kJ/mol (electronic energies, gas phase; best shapes found; from a machine-learned potential, ±3 kJ/mol)

| isomer | energy |
|---|---|
| O=C1CNOC=C1O | 0 |
| O=CC1=C(O)CNO1 | 24 |
| O=C1[C@H]2ONC[C@@]12O | 172 |

| isomer | energy |
|---|---|
| C=C(/N=C/C)OC#CF | 0 |
| C=C(/N=C\C)OC#CF | 19 |
| C=C1O[C][C@H](F)[C@H]2CN12 | 29 |
| C=C(OC#CF)N1CC1 | 94 |

| isomer | energy |
|---|---|
| COC(=O)C(CN)=C(C)C | 0 |
| COC(C)(C)C1CNC1=O | 26 |
| COC(C)(C)C(=C=O)CN | 100 |
| CO[C@]1(C)C[C@]1(C=O)CN | 119 |
| COC(C)(C)C1=C(O)NC1 | 153 |

| isomer | energy |
|---|---|
| CC1=CCC(Br)CO1 | 0 |
| CC1=CCC(CBr)O1 | 9 |
| C=C(Br)CCC(C)=O | 13 |
| CC(=O)[C@@H]1C[C@H](Br)C1 | 26 |
| C=C(Br)C/C=C(/C)O | 56 |